Calculated barriers (gas phase, no zero-point energy; relative to separate molecules; ±0.8 kcal/mol)

reaction, barrier (kcal/mol)
C=CC(=O)CN(C)C.[CH2-][S+](C)C>>[CH2-]C(C[S+](C)C)C(=O)CN(C)C,29